Isomers by computed energy, kcal/mol (gas phase, no zero-point energy; best shapes found; ±0.6 kcal/mol)

| isomer | energy |
|---|---|
| B/C=C(/C)CCS | 0.0 |
| C=[S+][BH2-]CC(=C)C | 14.2 |
| CC1(CCS)BC1 | 17.7 |

| isomer | energy |
|---|---|
| C=C/C=C1/SC1(C)CC | 0.0 |
| C=CC#CC(C)(S)CC | 13.8 |
| CC=C=C1SC1(C)CC | 14.6 |
| CC=C=C1[C@H](C)[C@@]1(C)S | 28.1 |

| isomer | energy |
|---|---|
| CSCSCOC(C)=O | 0.0 |
| CS[C@H]1SCO[C@@]1(C)O | 6.6 |
| CSC(SCO)C(C)=O | 10.0 |
| C=C(O)OCSCSC | 28.7 |

| isomer | energy |
|---|---|
| CC(=O)OC1=CC1B(O)O | 0.0 |
| CC(=O)OB(O)C1C=C1O | 1.4 |
| C=C(O)OC1=CC1B(O)O | 27.2 |

| isomer | energy |
|---|---|
| B/C=C1/CC(C)CS1 | 0.0 |
| CC1=CC2C[BH2-][S+]2C1 | 3.5 |
| BCC1CC(=C)CS1 | 13.3 |
| C=C(C)CC1=[S+][BH2-]C1 | 18.4 |
| BC/C(S)=C/C(=C)C | 24.7 |

| isomer | energy |
|---|---|
| C/C=N\CC=C=O | 0.0 |
| CCN1CC1=C=O | 29.9 |
| O[C]C1CC=NC1 | 30.6 |
| C/C=N\CC#CO | 30.9 |
| C=CN1C/C1=C\O | 33.6 |
| C/C=[NH+]\CC#C[O-] | 45.4 |